Partners for OCOc1ccccc1: lowest computed barriers found (gas phase, no zero-point energy; reactants and products apart; ±0.6 kcal/mol)

| partner | products | barrier (kcal/mol) | reaction energy (kcal/mol) |
|---|---|---|---|
| formonitrile oxide | OCOC1=CC=C[C@H]2ON=C[C@@H]12 | 21 | -13 |
| nitrone | CN(O)COCOc1ccccc1 | 24 | -13 |
| isoprene | CC(C)=CCOCOc1ccccc1 | 55 | -14 |
| 1,3-butadiene | OCOC1=C[C@H]2CC=CC[C@H]2C=C1 | 40 | -8 |
| performic acid | O=CO.OCO[C@]12C=CC=C[C@H]1O2 | 21 | -23 |
| formaldehyde oxide | OCO[C@]12C=CC=C[C@H]1COO2 | 1 | -37 |